Computed reactions and their energies (electronic energies, gas phase; relative to separate molecules; products apart, ions in contact; closed-shell steps only; ±0.5 kcal/mol)

CC(C)(C)[CH:1]=[O:2].[SiH4:3]>>CC(C)(C)[CH2:1][O:2][SiH3:3]
broken Si3–H4; formed C1–H4, O2–Si3
energy change -41.4 kcal/mol

CC(C)(C=O)[CH3:1].[SiH4:2]>>CC(C)(C=O)[CH2:1][SiH3:2].[H:3][H:4]
broken C1–H3, Si2–H4; formed C1–Si2, H3–H4
energy change 7.5 kcal/mol


CC(C=[O:1])=[CH2:2].[SiH4:3]>>CC(=C[O:1][SiH3:3])[CH3:2]
broken Si3–H4; formed O1–Si3, C2–H4
energy change -41.1 kcal/mol

CC(C=[O:1])=[CH2:2].[SiH4:3]>>C/C(=C/[OH:1])[CH2:2][SiH3:3]
broken Si3–H4; formed O1–H4, C2–Si3
energy change -19.4 kcal/mol

C[C:1](C=O)=[CH2:2].[SiH4:3]>>C[C:1](C=O)([CH3:2])[SiH3:3]
broken Si3–H4; formed C1–Si3, C2–H4
energy change -25.8 kcal/mol

C[C:3]([CH:1]=[O:2])=[CH2:4].[SiH4:5]>>C[C@@:3]1([SiH3:5])[C@H:1]([OH:2])[CH2:4]1
broken Si5–H6; formed C1–C4, O2–H6, C3–Si5
energy change -8.2 kcal/mol


C[N:2](C)[CH3:3].O=[CH:1]c1ccncc1>>C[NH:2]C.O=[C:1](c1ccncc1)[CH3:3]
broken C1–H4, N2–C3; formed C1–C3, H4–N2
energy change -10.1 kcal/mol


C(C=[O:1])#[CH:2].CN(C)[CH3:3]>>CN(C)[CH2:3][CH:2]=C=C[OH:1]
broken C3–H4; formed O1–H4, C2–C3
energy change -19.1 kcal/mol


CN(C)[CH3:3].N[CH:1]=[O:2]>>CN(C)[CH2:3][CH:1](N)[OH:2]
broken C3–H4; formed C1–C3, O2–H4
energy change -3.4 kcal/mol

CN(C)[CH3:3].O=[CH:1][NH2:2]>>CN(C)[CH2:3][CH:1]=O.[NH3:2]
broken C1–N2, C3–H4; formed C1–C3, N2–H4
energy change 10.8 kcal/mol


C[N:5](C)C.F[CH:3]([CH:1]=[O:2])[F:4]>>C[N+:5](C)(C)[C@H:1]1[O:2][C@@H:3]1F.[F-:4]
broken C3–F4; formed C1–N5, O2–C3
energy change 32.9 kcal/mol

C[N:4](C)[CH3:3].FC(F)[CH:1]=[O:2]>>C[N:4](C)[CH:1](C(F)F)[O:2][CH3:3]
broken C3–N4; formed C1–N4, O2–C3
energy change -12.6 kcal/mol

C[N:4](C)C.O=[CH:1][CH:2](F)[F:3]>>C[N+:4](C)(C)/[C:1]([O-])=[CH:2]/F.[FH:3]
broken C1–H5, C2–F3; formed C1–N4, F3–H5
energy change 18.5 kcal/mol

C[N:4](C)C.O=[CH:1][CH:2](F)[F:3]>>C[N+:4](C)(C)/[C:1]([O-])=[CH:2]\F.[FH:3]
broken C1–H5, C2–F3; formed C1–N4, F3–H5
energy change 16.2 kcal/mol

CN(C)[CH3:3].FC(F)[CH:1]=[O:2]>>CN(C)[CH2:3][CH:1](C(F)F)[OH:2]
broken C3–H4; formed C1–C3, O2–H4
energy change -24.2 kcal/mol